N#CC=N with 13 partners: lowest computed barriers found (gas phase, no zero-point energy; relative to separate molecules; products apart, ions in contact; closed-shell steps only)

hydrogen bromide: N#CC(N)Br, barrier 12 ± 1 kcal/mol, ΔE -18 ± 1 kcal/mol
ozone: N#CC1NOOO1, barrier 14 ± 1 kcal/mol, ΔE -21 ± 1 kcal/mol
methylenetrimethylphosphorane: CP(C)(C)(C)C(=N)C#N, barrier 16 ± 1 kcal/mol, ΔE -6 ± 1 kcal/mol
aniline: N#C[C@H](N)[C@H]1C=CC=CC1=N, barrier 28 ± 1 kcal/mol, ΔE 2 ± 1 kcal/mol
hydroxylamine: N#CC=[NH2+].N[O-], barrier 32 ± 2 kcal/mol, ΔE 19 ± 2 kcal/mol
hydrogen peroxide: N#C[C]N.OO, barrier 36 ± 1 kcal/mol, ΔE 28 ± 1 kcal/mol
dimethylamine: CN(C)C(=N)C=N, barrier 37 ± 1 kcal/mol, ΔE -18 ± 1 kcal/mol
dimethylborane: CB(C)N=C=CN, barrier 41 ± 1 kcal/mol, ΔE -30 ± 1 kcal/mol
ethanol: CCOC(N)C#N, barrier 42 ± 1 kcal/mol, ΔE -18 ± 1 kcal/mol
ammonia: N#CC(N)N, barrier 43 ± 1 kcal/mol, ΔE -16 ± 1 kcal/mol
2-methoxybutadiene: C=CC(C)(/N=C\C#N)OC, barrier 45 ± 1 kcal/mol, ΔE -16 ± 1 kcal/mol
hydrazine: N=CC(=N)NN, barrier 46 ± 1 kcal/mol, ΔE -23 ± 1 kcal/mol
hydrogen cyanide: N=C=C=NC=N, barrier 49 ± 1 kcal/mol, ΔE 33 ± 1 kcal/mol